Lowest calculated barriers found (electronic energies, gas phase; relative to separate molecules; machine-learned potential)

C=C/C=C/C1CO1.c1ccncc1
* C1=C[C@@H]2C[C@@H](/C=C/[C@H]3CO3)[C@H]1C=N2, barrier 126 ± 4 kJ/mol, ΔE = -7 ± 4 kJ/mol  ([4+2] cycloaddition)
* C1=C[C@@H]2[C@H]([C@H]3CO3)C=CC[C@@H]2N=C1, barrier 145 ± 4 kJ/mol, ΔE = -33 ± 4 kJ/mol  ([4+2] cycloaddition)
* C(=C/CC1CO1)/Cc1ccccn1, barrier 185 ± 9 kJ/mol, ΔE = -93 ± 4 kJ/mol  (addition)
* C=C=C[C@@H]([C@@H]1C=NC=CC1)[C@@H]1CO1, barrier 274 ± 4 kJ/mol, ΔE = 103 ± 4 kJ/mol  (addition)
* C(=C\CC1CO1)/Cc1cccnc1, barrier 316 ± 4 kJ/mol, ΔE = -88 ± 4 kJ/mol  (addition)

* * *

CN/C(S)=C(/C)Br
* C[NH2+]/C([S-])=C(/C)Br, barrier 115 ± 2 kJ/mol, ΔE = 48 ± 2 kJ/mol  ([1,3] hydrogen shift)

* * *

C=C/C=C/CC(=O)O.Cl
* C/C=C/C(Cl)CC(=O)O, barrier 152 ± 3 kJ/mol, ΔE = -70 ± 3 kJ/mol  (addition)
* C=CCC(Cl)CC(=O)O, barrier 173 ± 3 kJ/mol, ΔE = -66 ± 3 kJ/mol  (addition)
* O=C(O)C/C=C/CCCl, barrier 191 ± 3 kJ/mol, ΔE = -62 ± 3 kJ/mol  (addition)

* * *

C=C(C)C(=C)C=N
* CC1=C(C=N)CC1, barrier 175 ± 2 kJ/mol, ΔE = 18 ± 2 kJ/mol  (ring closure (ring of 4))
* C=C(C)C1=CNC1, barrier 191 ± 2 kJ/mol, ΔE = 66 ± 2 kJ/mol  (ring closure (ring of 4))
* C=C1C=NCC1C, barrier 363 ± 2 kJ/mol, ΔE = -57 ± 2 kJ/mol

* * *

C/N=N/S.CC(=O)/C=C\S
* CNN(S)C(C=S)C(C)=O, barrier 104 ± 3 kJ/mol, ΔE = 5 ± 3 kJ/mol  (addition)

* * *

C/C(=C\c1ccncc1)C(F)F
* C=C(/C=C1/C=CN=CC1)C(F)F, barrier 222 ± 4 kJ/mol, ΔE = 126 ± 4 kJ/mol  ([1,5] hydrogen shift)